Calculated reactions, lowest barriers found (gas phase, electronic energies; relative to separate molecules; products apart, ions in contact; closed-shell steps only; from a machine-learned potential)

Reactant: CC(CN)SC(=O)P
Product: CC(S)CNC(=O)P
Barrier: 135 ± 2 kJ/mol
Reaction energy: -30 ± 2 kJ/mol

Reactant: CC(CN)SC(=O)P
Product: C[C@H]1CN[C@@](O)(P)S1
Barrier: 160 ± 3 kJ/mol
Reaction energy: 11 ± 2 kJ/mol

Reactant: CC(CN)SC(=O)P
Product: CC(S)CN.O=C=P
Barrier: 199 ± 2 kJ/mol
Reaction energy: 72 ± 2 kJ/mol

Reactant: CC(CN)SC(=O)P
Product: CC(CN)SC(O)=P
Barrier: 207 ± 2 kJ/mol
Reaction energy: 34 ± 2 kJ/mol

Reactant: CC(CN)SC(=O)P
Product: C=CCN.OC(P)=S
Barrier: 225 ± 2 kJ/mol
Reaction energy: 128 ± 2 kJ/mol

Reactant: CC(CN)SC(=O)P
Product: CC1CNC(=O)S1.P
Barrier: 226 ± 3 kJ/mol
Reaction energy: -23 ± 2 kJ/mol

Reactant: CC(CN)SC(=O)P
Product: C=N.CCSC(=O)P
Barrier: 440 ± 2 kJ/mol
Reaction energy: 100 ± 2 kJ/mol

---

Reactant: COC12CCC=C=C1C2
Product: C=CC#CCC(=C)OC
Barrier: 83 ± 2 kJ/mol
Reaction energy: -140 ± 2 kJ/mol

Reactant: COC12CCC=C=C1C2
Product: CC1C#CCC(=O)CC1
Barrier: 190 ± 8 kJ/mol
Reaction energy: -224 ± 2 kJ/mol

Reactant: COC12CCC=C=C1C2
Product: C#CC1=C(OC)C1.C=C
Barrier: 241 ± 2 kJ/mol
Reaction energy: 121 ± 2 kJ/mol

Reactant: COC12CCC=C=C1C2
Product: C1=C2C[C@]23CC[C@H]1CO3
Barrier: 275 ± 2 kJ/mol
Reaction energy: -153 ± 2 kJ/mol

---

Reactant: C[C@H](O)/C=C/[C@@H](O)S
Product: CC(O)/C=C/C=O.S
Barrier: 173 ± 2 kJ/mol
Reaction energy: 32 ± 2 kJ/mol

Reactant: C[C@H](O)/C=C/[C@@H](O)S
Product: CC(O)/C=C/C=S.O
Barrier: 174 ± 2 kJ/mol
Reaction energy: 30 ± 2 kJ/mol

Reactant: C[C@H](O)/C=C/[C@@H](O)S
Product: C=C/C=C/C(O)S.O
Barrier: 297 ± 2 kJ/mol
Reaction energy: 41 ± 2 kJ/mol

Reactant: C[C@H](O)/C=C/[C@@H](O)S
Product: CC=C=CC(O)S.O
Barrier: 314 ± 2 kJ/mol
Reaction energy: 102 ± 2 kJ/mol

---

Reactant: C=C(C)C1(CCl)OC=C1Cl
Product: C=C(C)/C(CCl)=C(\Cl)C=O
Barrier: 104 ± 3 kJ/mol
Reaction energy: -93 ± 3 kJ/mol

Reactant: C=C(C)C1(CCl)OC=C1Cl
Product: C=C(C)/C(CCl)=C(/Cl)C=O
Barrier: 107 ± 3 kJ/mol
Reaction energy: -102 ± 3 kJ/mol

Reactant: C=C(C)C1(CCl)OC=C1Cl
Product: C#CCl.C=C(C)C(=O)CCl
Barrier: 275 ± 3 kJ/mol
Reaction energy: 79 ± 3 kJ/mol

Reactant: C=C(C)C1(CCl)OC=C1Cl
Product: CC1=C(CCl)OC=C(Cl)C1
Barrier: 279 ± 3 kJ/mol
Reaction energy: -137 ± 3 kJ/mol

Reactant: C=C(C)C1(CCl)OC=C1Cl
Product: C#CC.ClCC1=C(Cl)CO1
Barrier: 326 ± 3 kJ/mol
Reaction energy: 162 ± 3 kJ/mol

Reactant: C=C(C)C1(CCl)OC=C1Cl
Product: CC1(C)[C@@]2(CCl)O[C][C@@]12Cl
Barrier: 448 ± 9 kJ/mol
Reaction energy: 217 ± 3 kJ/mol

---

Reactant: C/N=C\CF.C=C(N)PCF
Product: C=N[C@H](CF)C[C@H](N)PCF
Barrier: 112 ± 3 kJ/mol
Reaction energy: -85 ± 3 kJ/mol

Reactant: C/N=C\CF.C=C(N)PCF
Product: C=CN(C)CC(=[NH2+])PCF.[F-]
Barrier: 236 ± 3 kJ/mol
Reaction energy: 126 ± 3 kJ/mol

---

Reactant: C=N[C@H]1NC[C@H]1ON=C=O
Product: C=N/C=[NH+]\CC=O.N#C[O-]
Barrier: 162 ± 9 kJ/mol
Reaction energy: 32 ± 9 kJ/mol

Reactant: C=N[C@H]1NC[C@H]1ON=C=O
Product: C=NC1NCC1=O.N#CO
Barrier: 167 ± 3 kJ/mol
Reaction energy: -85 ± 3 kJ/mol

---

Reactant: CCS[C@H](C)S[C@H]1O[C@@H]1S
Product: CCS[C@H](C)S[C@@H](O)C=S
Barrier: 164 ± 3 kJ/mol
Reaction energy: -59 ± 3 kJ/mol

Reactant: CCS[C@H](C)S[C@H]1O[C@@H]1S
Product: C=CS[C@H]1O[C@@H]1S.CCS
Barrier: 304 ± 9 kJ/mol
Reaction energy: 117 ± 3 kJ/mol

---

Reactant: CC1=NN2COC(=N1)C2
Product: C=C1N=C(C)N=NCO1
Barrier: 46 ± 3 kJ/mol
Reaction energy: -88 ± 3 kJ/mol

Reactant: CC1=NN2COC(=N1)C2
Product: C=[N+]1CC([O-])=NC(C)=N1
Barrier: 50 ± 3 kJ/mol
Reaction energy: -195 ± 3 kJ/mol

Reactant: CC1=NN2COC(=N1)C2
Product: CC1=NC2(CN=N1)CO2
Barrier: 72 ± 3 kJ/mol
Reaction energy: -90 ± 3 kJ/mol

Reactant: CC1=NN2COC(=N1)C2
Product: C=C1N=C2CN(CO2)N1
Barrier: 278 ± 3 kJ/mol
Reaction energy: 31 ± 3 kJ/mol

Reactant: CC1=NN2COC(=N1)C2
Product: CC1=N[N+]23[CH-]C2(N1)OC3
Barrier: 297 ± 3 kJ/mol
Reaction energy: 175 ± 3 kJ/mol

---

Reactant: CC(C)(NS)/C(S)=C(\O)Br
Product: CC(C)=C(S)C(=O)Br.NS
Barrier: 67 ± 3 kJ/mol
Reaction energy: 13 ± 3 kJ/mol

Reactant: CC(C)(NS)/C(S)=C(\O)Br
Product: Br.CC(C)(NS)C(S)=C=O
Barrier: 217 ± 3 kJ/mol
Reaction energy: 41 ± 3 kJ/mol

Reactant: CC(C)(NS)/C(S)=C(\O)Br
Product: C.C/C(NS)=C(/S)C(=O)Br
Barrier: 227 ± 3 kJ/mol
Reaction energy: -14 ± 3 kJ/mol

Reactant: CC(C)(NS)/C(S)=C(\O)Br
Product: C=C(C)/C(S)=C(\O)Br.NS
Barrier: 318 ± 3 kJ/mol
Reaction energy: 95 ± 3 kJ/mol

---

Reactant: NC12C=C(C1)OC2
Product: C=C1C=C(N)CO1
Barrier: 27 ± 9 kJ/mol
Reaction energy: -443 ± 9 kJ/mol

---

Reactant: C[C@@H](N)C#C[C@H](C)O
Product: CC=C=C(O)C(C)N
Barrier: 278 ± 2 kJ/mol
Reaction energy: -18 ± 2 kJ/mol

Reactant: C[C@@H](N)C#C[C@H](C)O
Product: C=CC#CC(C)O.N
Barrier: 310 ± 2 kJ/mol
Reaction energy: 60 ± 2 kJ/mol

Reactant: C[C@@H](N)C#C[C@H](C)O
Product: C[C@@H](N)/C=C1/O[C@H]1C
Barrier: 330 ± 2 kJ/mol
Reaction energy: 17 ± 2 kJ/mol

Reactant: C[C@@H](N)C#C[C@H](C)O
Product: C#CC(C)N.CC=O
Barrier: 333 ± 2 kJ/mol
Reaction energy: 63 ± 2 kJ/mol

Reactant: C[C@@H](N)C#C[C@H](C)O
Product: C[C@H]1N/C1=C/[C@H](C)O
Barrier: 385 ± 3 kJ/mol
Reaction energy: 21 ± 2 kJ/mol

---

Reactant: CCC/C=C(/C)CN
Product: C=C(C)/C=C\CC.N
Barrier: 258 ± 2 kJ/mol
Reaction energy: 54 ± 2 kJ/mol